[1,5] hydrogen shift: 6 computed examples (gas phase, electronic energies; closed-shell steps only; ±0.6 kcal/mol)

barrier, reaction energy in kcal/mol
- CC1=C(Br)N(C)C(=S)C1 → C=C1CC(S)=[N+](C)[C-]1Br: 83.7, 45.2
- C/C(C=O)=C/NP → CC(=C/O)/C=N/P: 9.7, 6.2
- CN1OC2=C1CCC=C2Cl → CN1OC2=C(Cl)C=CCC21: 41.5, -8.7
- C/C(N=S)=C(/O)C#CO → C/C(=N/S)C(=O)C#CO: 3.8, -8.2
- CC1(N=C=S)OCNS1 → CC1(/N=C/[S-])OCN=[S+]1: 56.4, 52.6
- CC/C=C/C=C(/Cl)N=O → CCC=C=C/C(Cl)=N\O: 33.1, 0.9